Calculated reactions, lowest barriers found (gas phase, electronic energies; products apart)

Reactions of C[C@H](Br)[C@@H](O)[C@@H]1CO1
→ Br.C=C[C@@H](O)[C@@H]1CO1: barrier 51.7 ± 0.6 kcal/mol   reaction energy +23.4 ± 0.6 kcal/mol  (loss of hydrogen bromide)
→ Br.C/C=C(/O)C1CO1: barrier 57.0 ± 0.6 kcal/mol   reaction energy +17.8 ± 0.6 kcal/mol  (loss of hydrogen bromide)
→ C[C@H](Br)[C@@H](O)CC=O: barrier 59.4 ± 2.1 kcal/mol   reaction energy -23.5 ± 0.6 kcal/mol
→ CC(=O)[C@H](O)[C@H](C)Br: barrier 59.9 ± 2.1 kcal/mol   reaction energy -29.3 ± 0.6 kcal/mol
→ CC(Br)/C(O)=C/CO: barrier 66.4 ± 0.6 kcal/mol   reaction energy -15.0 ± 0.6 kcal/mol
→ C/C(Br)=C\C1CO1.O: barrier 76.5 ± 0.6 kcal/mol   reaction energy +16.3 ± 0.6 kcal/mol  (loss of water)
→ C1CO1.CC(Br)C=O: barrier 89.6 ± 0.6 kcal/mol   reaction energy +20.0 ± 0.6 kcal/mol